Computed reactions, easiest found (gas phase, no zero-point energy; products apart; closed-shell steps only; machine-learned potential, ±0.6 kcal/mol)

From C/N=C(\CCN)OC

| product | reaction energy (kcal/mol) | barrier (kcal/mol) | kind |
|---|---|---|---|
| C=C(NC)OC.C=N | 34 | 55 |  |
| CN(C)C(=O)CCN | -18 | 56 | [1,3] shift of a group |
| C=C/C(=N\C)OC.N | 15 | 64 | loss of ammonia |

* * *

From CO/C(C)=N/CF

| product | reaction energy (kcal/mol) | barrier (kcal/mol) | kind |
|---|---|---|---|
| C=NC(C)(F)OC | 4 | 52 | [1,3] shift of a group |
| C=NC(=C)OC.F | 24 | 54 | loss of hydrogen fluoride |

* * *

From COCC/N=C(\C)OC

| product | reaction energy (kcal/mol) | barrier (kcal/mol) | kind |
|---|---|---|---|
| COCCN(C)C(C)=O | -17 | 55 | [1,3] shift of a group |
| C=COC.COC(C)=N | 14 | 79 |  |
| C=NC(=C)OC.COC | 36 | 88 |  |
| C=C(NCCOC)OC | 13 | 91 |  |

* * *

From CO/C(CC(F)F)=N/C[SiH3]

| product | reaction energy (kcal/mol) | barrier (kcal/mol) | kind |
|---|---|---|---|
| COC(/C=C/F)=N/C[SiH3].F | 22 | 68 | loss of hydrogen fluoride |
| C=O.FC(F)C[C]NC[SiH3] | 57 | 90 | loss of formaldehyde |
| C=C(/N=C/[SiH3])OC.FCF | 36 | 92 |  |

* * *

From CO/C(CCC(C)=O)=N/Cc1ccco1

| product | reaction energy (kcal/mol) | barrier (kcal/mol) | kind |
|---|---|---|---|
| C=O.CC(=O)CC[C]NCc1ccco1 | 62 | 88 | loss of formaldehyde |

* * *

From C/N=C(/CCOC)OC

| product | reaction energy (kcal/mol) | barrier (kcal/mol) | kind |
|---|---|---|---|
| C=C/C(=N/C)OC.CO | 18 | 63 | loss of methanol |
| CN/C(=C\COC)OC | 7 | 66 | [1,3] hydrogen shift |
| C.C=NC(=O)CCOC | 0 | 71 | loss of methane |
| CN=C=CCOC.CO | 33 | 72 | loss of methanol |
| C/N=C/CCOC.C=O | 20 | 82 | loss of formaldehyde |

* * *

From COC(=O)C/C(=N\CC(C)=O)OC

| product | reaction energy (kcal/mol) | barrier (kcal/mol) | kind |
|---|---|---|---|
| COC(=O)C[C@]1(OC)N=C[C@@H](C)O1 | 3 | 57 |  |
| C=O.COC(=O)C[C]NCC(C)=O | 55 | 88 | loss of formaldehyde |
| C/N=C(\CC(=O)OC)OC.C=C=O | 29 | 90 | loss of ketene |

* * *

From CO/C(CCC(=O)O)=N\Cc1ccccc1

| product | reaction energy (kcal/mol) | barrier (kcal/mol) | kind |
|---|---|---|---|
| CC/C(=N/Cc1ccccc1)OC.O=C=O | -3 | 80 | loss of carbon dioxide |

* * *

From C=CCC/N=C(\C[SiH3])OC

| product | reaction energy (kcal/mol) | barrier (kcal/mol) | kind |
|---|---|---|---|
| C=CCC(C[SiH3])(N=C)OC | 14 | 41 | [3,3] sigmatropic shift |
| C=CCC/N=C\C[SiH2]OC | -22 | 78 |  |
| C=CCC/N=C/OC.C=[SiH2] | 47 | 97 |  |

* * *

From CO/C(C[N+](=O)[O-])=N/CN(C)C

| product | reaction energy (kcal/mol) | barrier (kcal/mol) | kind |
|---|---|---|---|
| CO/C(CON=O)=N/CN(C)C | 2 | 65 | [1,2] shift of a group |

* * *

From COC/N=C(\C)OC

| product | reaction energy (kcal/mol) | barrier (kcal/mol) | kind |
|---|---|---|---|
| C=NC(C)OC.C=O | 25 | 54 | loss of formaldehyde |
| CC/C(=N\CO)OC | -10 | 105 |  |

* * *

From CO/C(C)=N\CCF

| product | reaction energy (kcal/mol) | barrier (kcal/mol) | kind |
|---|---|---|---|
| C=C/N=C(/C)OC.F | 10 | 62 | loss of hydrogen fluoride |
| C=C(NCCF)OC | 7 | 65 | [1,3] hydrogen shift |
| C.CC(=O)/N=C/CF | 0 | 68 | loss of methane |
| C/C=N/CCF.C=O | 19 | 83 | loss of formaldehyde |
| CC#N.COCCF | 10 | 87 |  |